Calculated reactions and barriers (gas phase, electronic energies; products apart; ±0.4 kcal/mol)

N/N=C(\N)[CH:1]([NH2:2])[NH2:3]>>N/N=C(\N)[CH:1]=[NH:2].[NH3:3]
broken C1–N3, N2–H4; formed N3–H4
ΔE +15.1 kcal/mol, barrier 52.1 kcal/mol

N/N=[C:1](\N)[CH:2](N)[NH2:3]>>N/N=[CH:1]\N.N[CH:2]=[NH:3]
broken C1–C2, N3–H4; formed C1–H4
ΔE +15.8 kcal/mol, barrier 72.0 kcal/mol

* * *

C[C:1]1([F:2])N=[C:3]1N>>C[C:1]1=N[C:3]1(N)[F:2]
broken C1–F2; formed F2–C3
ΔE +4.6 kcal/mol, barrier 41.2 kcal/mol

C[C:1]1([F:2])N=C1[NH2:3]>>C[C:1]1=NC1=[NH:3].[FH:2]
broken C1–F2, N3–H4; formed F2–H4
ΔE +23.6 kcal/mol, barrier 43.7 kcal/mol

CC1(F)C([NH2:2])=[N:1]1>>CC1(F)C(=[NH:2])[NH:1]1
broken N2–H3; formed N1–H3
ΔE +10.3 kcal/mol, barrier 76.5 kcal/mol

F[C:2]1([CH3:1])N=C1[NH2:3]>>F[C:2]1=NC1=[NH:3].[CH4:1]
broken C1–C2, N3–H4; formed C1–H4
ΔE +40.6 kcal/mol, barrier 110.7 kcal/mol

* * *

C[CH:1]([CH2:2][NH2:3])[SiH2:4]F>>C[CH:1]=[CH2:2].F[SiH2:4][NH2:3]
broken C1–Si4, C2–N3; formed N3–Si4
ΔE -3.9 kcal/mol, barrier 40.9 kcal/mol

CC(C[NH2:1])[SiH2:2]F>>C[C@H]1C[NH:1][Si@H:2]1F.[H:3][H:4]
broken N1–H3, Si2–H4; formed N1–Si2, H3–H4
ΔE +9.8 kcal/mol, barrier 59.1 kcal/mol

C[CH:1]([SiH2]F)[CH2:2][NH2:3]>>C[C:1]([SiH2]F)=[CH2:2].[NH3:3]
broken C1–H4, C2–N3; formed N3–H4
ΔE +12.3 kcal/mol, barrier 62.5 kcal/mol

C[CH:1](CN)[SiH2:2][F:3]>>C[C:1](CN)=[SiH2:2].[FH:3]
broken C1–H4, Si2–F3; formed F3–H4
ΔE +81.8 kcal/mol, barrier 88.1 kcal/mol

C[CH:1]([CH2:2]N)[SiH2:3]F>>C[CH2:1][SiH:3](F)[CH2:2]N
broken C1–C2, Si3–H4; formed C1–H4, C2–Si3
ΔE -7.1 kcal/mol, barrier 94.2 kcal/mol

C[CH:1]([SiH2]F)[CH2:2][NH2:3]>>C[CH2:1][SiH2]F.[CH2:2]=[NH:3]
broken C1–C2, N3–H4; formed C1–H4
ΔE +21.0 kcal/mol, barrier 101.9 kcal/mol